Calculated reactions (electronic energies, gas phase; relative to separate molecules; from a machine-learned potential, ±0.6 kcal/mol)

Start: C#N.C=C=C[Si](C)(C)C

| product | barrier (kcal/mol) | kind |
|---|---|---|
| C[Si](C)(C)C#CCC=N | 29.9 | addition |
| C#CC(C=N)[Si](C)(C)C | 35.4 | addition |
| C#CC(N=C)[Si](C)(C)C | 45.2 | addition |
| C=C=C/C=N\[Si](C)(C)C | 59.9 |  |
| C=C=C[Si](C)(C)/N=C\C | 71.5 |  |

Start: C#N.C=C=CB(O)O

| product | barrier (kcal/mol) | kind |
|---|---|---|
| N=CCC#CB(O)O | 33.1 | addition |
| C#CC(C=N)B(O)O | 35.0 | addition |
| C#CC(N=C)B(O)O | 50.3 | addition |
| C=C=C/C=N\B(O)O | 51.0 |  |
| C=C=CB(O)OC=N | 56.9 | addition |
| C=C=C.N#CB(O)O | 59.1 |  |
| N#CC/C=C/B(O)O | 83.5 | addition |

Start: C=C=CCCO.Nc1ccccc1

| product | barrier (kcal/mol) | kind |
|---|---|---|
| C=C1[C@H]2C=C[C@H](C(N)=C2)[C@@H]1CCO | 35.7 | [4+2] cycloaddition |